Isomers by computed energy, eV (gas phase, electronic energies; best shapes found; ±0.03 eV)

| isomer | energy |
|---|---|
| CSC(C=S)C(=O)C(C)C | 0.00 |
| CS/C=C/SC(C)(C)C=O | 0.08 |
| CS[C@@H]1[C@@H](S)C[C@@]2(C)O[C@@H]12 | 0.17 |
| CS/C(C=S)=C/C(C)(C)O | 0.51 |
| C=C(C)[C@@H](O)[C@@H](C=S)SC | 0.62 |
| CS/C(=C\S)C1OC1(C)C | 0.75 |
| CS[C@H](C=S)[C@@H]1OC1(C)C | 0.92 |

---

| isomer | energy |
|---|---|
| CSC(=O)C(C)N | 0.00 |
| CS/C(O)=C(/C)N | 0.66 |
| [CH2-]/C([NH3+])=C(\O)SC | 3.18 |

---

| isomer | energy |
|---|---|
| NSCC1=C/C(=N/O)CC1 | 0.00 |
| C=C/C(=C\C=N/O)CSN | 0.86 |
| C/C=C(\C=C\N=O)CSN | 1.42 |
| C/C=C(\C=C=NO)CSN | 1.57 |

---

| isomer | energy |
|---|---|
| CCC[C@H]1O[C@H](C=N)[C@@H]1O | 0.00 |
| CCCC(CO)OC=C=N | 0.73 |
| CCC[C@H](CO)O[C@H]1C=N1 | 0.97 |